Calculated reactions, lowest barriers found (gas phase, electronic energies; products apart)

**CC#CC(CCN)OC**
* C=O.CC=C=CCCN, barrier 49.7 ± 0.7 kcal/mol; ΔE 12.4 ± 0.7 kcal/mol  (loss of formaldehyde)
* COC1=C[C@@H](C)[C@H](N)C1, barrier 69.3 ± 2.1 kcal/mol; ΔE -33.5 ± 0.6 kcal/mol
* C=C=C=CCCN.CO, barrier 71.2 ± 0.6 kcal/mol; ΔE 27.1 ± 0.7 kcal/mol  (loss of methanol)
* COC1C=C(C)NCC1, barrier 85.2 ± 0.6 kcal/mol; ΔE -34.0 ± 0.6 kcal/mol
* COC1=C(C)C1CCN, barrier 87.6 ± 2.1 kcal/mol; ΔE 18.5 ± 0.6 kcal/mol